Calculated reactions (electronic energies, gas phase; machine-learned potential, ±2 kJ/mol)

CN1C=C(O)CCO1

| product | barrier (kJ/mol) |
|---|---|
| C=C(O)/C=N/C.C=O | 87 |
| C=C(O)/C=N\C.C=O | 145 |